Calculated barriers (gas phase, electronic energies; relative to separate molecules; closed-shell steps only)

# C[C@]1(C(N)=S)NCC[C@H]1F
- C[C@]1(C(=N)S)NCC[C@H]1F: Ea = 41.0 ± 0.7 kcal/mol
- CC1(C(N)=S)C=CCN1.F: Ea = 61.5 ± 0.7 kcal/mol
- C/C(NC/C=C/F)=C(\N)S: Ea = 69.2 ± 0.7 kcal/mol
- CC1(C(=N)[S-])C=CC[NH2+]1.F: Ea = 69.6 ± 0.7 kcal/mol

# C=C(C(C)C)C(C)(C)CS
- C=S.CC(C)=C(C)C(C)C: Ea = 36.5 ± 0.7 kcal/mol
- C=C(C(C)C)C(C)C.C=S: Ea = 76.2 ± 0.7 kcal/mol

# CCN(C)NON
- CCN(C)N=O.N: Ea = 33.3 ± 2.1 kcal/mol
- C/C=N/C.NON: Ea = 57.9 ± 2.1 kcal/mol

# C/C(N)=C(\N)N=S
- CC(=N)/C(N)=N\S: Ea = 6.1 ± 0.5 kcal/mol

# CC[C@](C)(C#N)[C@@H](C)OC
- C=CC(C)(C#N)CC.CO: Ea = 70.0 ± 0.7 kcal/mol
- C=COC.CCC(C)=C=N: Ea = 73.6 ± 0.7 kcal/mol
- CC[C@]1(C)C(=N)CO[C@@H]1C: Ea = 94.8 ± 0.7 kcal/mol
- CC[C@]1([C@@H](C)OC)CC1=N: Ea = 113.2 ± 0.7 kcal/mol

# BC1(NC(C)(CC)CC)CC1
- CCC(C)(CC)[NH+]1[BH2-]C12CC2: Ea = 12.7 ± 0.8 kcal/mol
- BC1(N=C(CC)CC)CC1.C: Ea = 98.8 ± 0.8 kcal/mol
- BC1(/N=C(/C)CC)CC1.CC: Ea = 99.1 ± 0.8 kcal/mol

# CC(=O)/C(=N/S)OC=O
- CC(=O)C1=NSC(O)O1: Ea = 38.4 ± 0.6 kcal/mol
- CC(=O)[C@]1(N=S)O[C@H]1O: Ea = 46.7 ± 0.6 kcal/mol
- C=C1OC(O)O/C1=N\S: Ea = 59.3 ± 0.7 kcal/mol
- CC(=O)/C=N/S.O=C=O: Ea = 66.4 ± 0.6 kcal/mol

# CC(O)/C=C\P.CC1=C[SiH]1N
- C[C@H]1[C@H]([C@H](C=P)[C@H](C)O)[Si@@H]1N: Ea = 25.9 ± 0.8 kcal/mol
- CC1=C[Si@H]1N[C@@H](CP)[C@@H](C)O: Ea = 50.3 ± 0.8 kcal/mol

# NC1=N[C]SC1.NO[C@@]12C[C@@H]1C2
- NC1(N)CSC(O[C@@]23C[C@@H]2C3)=N1: Ea = 22.8 ± 0.9 kcal/mol
- CS[C]N=C=N.NO[C@@]12C[C@@H]1C2: Ea = 66.2 ± 0.9 kcal/mol

# C=CC(C)(O)S.OC1CCO1
- C[C@](O)(S)CCO[C@@H]1CCO1: Ea = 50.2 ± 0.8 kcal/mol
- C[C@H](O[C@H]1CCO1)[C@@](C)(O)S: Ea = 58.5 ± 0.8 kcal/mol

# C=C(Br)C#CS.CSCC(=O)O
- C=C(Br)C(=C=S)C(O)(O)CSC: Ea = 21.1 ± 0.8 kcal/mol
- C=C(Br)C#CSC(O)(O)CSC: Ea = 27.6 ± 0.8 kcal/mol
- CSCC1(O)OCC(Br)=C=C1S: Ea = 43.1 ± 0.8 kcal/mol
- CSCC1(O)CC(Br)=C=C(S)O1: Ea = 45.3 ± 0.8 kcal/mol
- CS/C=C(\O)OCC(Br)C#CS: Ea = 49.4 ± 0.8 kcal/mol

# C#C[C@H](Br)[C@H](C)Br
- CC(Br)C=C=CBr: Ea = 54.1 ± 2.1 kcal/mol
- Br.C#C/C=C(\C)Br: Ea = 56.2 ± 2.1 kcal/mol
- Br.C#CC(Br)C=C: Ea = 56.2 ± 0.5 kcal/mol
- Br.C#C/C(Br)=C\C: Ea = 57.7 ± 0.5 kcal/mol
- C=C=CBr.C=CBr: Ea = 62.5 ± 0.5 kcal/mol
- Br[C@H]1CC[C-]2[Br+][C@@H]21: Ea = 75.0 ± 0.5 kcal/mol
- C#CC(Br)CCBr: Ea = 78.0 ± 0.5 kcal/mol